Computed reactions, easiest found (electronic energies, gas phase; relative to the pair in contact; products in contact; closed-shell steps only; machine-learned potential, ±0.8 kcal/mol)

reaction, barrier, reaction energy (kcal/mol)
O=C1C=C(CCO)C(=O)N1.[Br-] -> O=C=NC(=O)/C=C/CCO.[Br-] | 53.0 | +20.1
O=C1C=C(CCO)C(=O)N1.[Br-] -> O=C1C=C(CCBr)C(=O)N1.[OH-] | 89.1 | +45.5
C=C(C)C1=CC(=O)NC1=O.[Br-] -> C=C(C)Br.O=C1C=C=C([O-])N1 | 88.7 | +68.9
C=C(C)C1=CC(=O)NC1=O.[Br-] -> C=C=C1C=C([O-])NC1=O.CBr | 97.4 | +54.1